Calculated relative energies of isomers, kcal/mol (electronic energies, gas phase; best shapes found; machine-learned potential)

C=C1C(=O)C(O)(CC)C1=S  0.0
C=C=COC(=S)C(=O)CC  15.2 ± 0.7
C=C=C1OC(=S)C1(O)CC  21.4 ± 0.7
CC#COC(=S)C(=O)CC  23.6 ± 0.7

O=CC1C=NCS1  0.0
O=C=C1CNCS1  11.5 ± 0.5
C=NCC(=S)C=O  22.0 ± 0.5
C=N/C=C1/SC1O  32.5 ± 0.5
C=NC[C-]1C2O[S+]12  49.8 ± 0.5

CNBO[C@H]1BC[C@@H](NO)O1  0.0
BB(NC)OC(C)O/C=N\O  19.5 ± 0.8
BB(NC)O[C@H]1C[C@@H](NO)O1  30.0 ± 0.8

C[C@@H]1[C@@H](O)N[C@]2(N)CS[C@H]12  0.0
C[C@@H](CSCC#N)[C@H](N)O  1.0 ± 0.7
CS[C@@H](C#N)[C@H](C)[C@H](N)O  1.2 ± 0.7
C[C@@H]([C@H]1SCC1=N)[C@H](N)O  11.8 ± 0.7
C/C(=C\C(=N)CS)C(N)O  14.3 ± 0.7

CC1CCN=C(Br)C1=O  0.0
CC1CC=NC(Br)=C1O  6.3 ± 0.6
C/C=C/C/N=C(/Br)C=O  29.4 ± 0.6
CC1=C([O-])C(Br)=[NH+]CC1  30.5 ± 0.6

C#COC(Br)=C=O  0.0
O=C=COC#CBr  3.0 ± 0.5
O=C(Br)C1=C=CO1  34.7 ± 2.1
O=CC1=C=C(Br)O1  43.1 ± 2.1
BrC1=C2OC=C2O1  65.0 ± 0.5

CC(O)OC(=O)C(=O)NN  0.0
C[C@@H]1O[C@](O)(C(=O)NN)O1  20.0 ± 0.7
C[C@H](O)O[C@@]1(O)NNC1=O  28.4 ± 0.7

C[C@H]1[C@H](C(=O)Cl)C=C[C@H]1O  0.0
C[C@@H]1[C@@H]2O[C@@H]2C[C@H]1C(=O)Cl  7.2 ± 0.7
C=C[C@@H](C(=O)Cl)[C@H](C)C=O  10.2 ± 0.7

CC1=NC1O[SiH3]  0.0
CC1(O[SiH3])C=N1  3.9 ± 0.4
CC1=CN1O[SiH3]  56.7 ± 0.4

C/P=C(\N)C(Cl)C(F)(F)F  0.0
CPC(=N)C(Cl)C(F)(F)F  6.2 ± 0.7
CP/C(N)=C(\Cl)C(F)(F)F  6.5 ± 0.7
C/P=C(/[NH3+])[C-](Cl)C(F)(F)F  45.6 ± 0.7